Calculated reactions, lowest barriers found (gas phase, electronic energies; reactants and products apart; closed-shell steps only; machine-learned potential)

{"reactant": "N[C@]12S[C@H]1CC2=O", "reactions_ev": [{"product": "C=CSC(N)=C=O", "barrier": 1.54, "reaction_energy": 0.41, "error": 0.02}, {"product": "NC1=CCC(=O)S1", "barrier": 2.2, "reaction_energy": -1.28, "error": 0.09}, {"product": "NC1(S)C=CC1=O", "barrier": 2.76, "reaction_energy": 0.21, "error": 0.02}, {"product": "N=CC(=O)CC=S", "barrier": 3.76, "reaction_energy": -0.05, "error": 0.09}, {"product": "N=C1SCCC1=O", "barrier": 3.82, "reaction_energy": -0.97, "error": 0.02}, {"product": "N=C1SC1CC=O", "barrier": 4.07, "reaction_energy": 0.08, "error": 0.02}]}
{"reactant": "C=C(N)C(=C)N(C)C", "reactions_ev": [{"product": "CN(C)C1=C(N)CC1", "barrier": 1.87, "reaction_energy": 0.42, "error": 0.02, "type": "ring closure (ring of 4)"}, {"product": "C=C([NH-])C(C)=[N+](C)C", "barrier": 2.09, "reaction_energy": 1.53, "error": 0.02, "type": "[1,4] hydrogen shift"}, {"product": "C=C1N(C)CC1(C)N", "barrier": 3.28, "reaction_energy": 0.13, "error": 0.09}, {"product": "C=C(N)[C-](C)[N+](=C)C", "barrier": 3.35, "reaction_energy": 1.19, "error": 0.09, "type": "[1,4] hydrogen shift"}]}
{"reactant": "C=C(N=O)OCC", "reactions_ev": [{"product": "C=C.CC(=O)N=O", "barrier": 2.14, "reaction_energy": 0.48, "error": 0.09, "type": "loss of ethylene"}, {"product": "C=C.C=C(O)N=O", "barrier": 3.05, "reaction_energy": 0.54, "error": 0.02, "type": "loss of ethylene"}]}
{"reactant": "N[C@H]1[C@@H](Cl)[C@@H]1CB1CC1", "reactions_ev": [{"product": "Cl.N=C/C=C/CB1CC1", "barrier": 1.22, "reaction_energy": 0.08, "error": 0.03, "type": "loss of hydrogen chloride"}, {"product": "N=CC(CCl)CB1CC1", "barrier": 3.75, "reaction_energy": -0.58, "error": 0.03}]}
{"reactant": "CNCSC.O=C(F)C1=CNO1", "reactions_ev": [{"product": "CSCN(C)C(O)(F)C1=CNO1", "barrier": 1.32, "reaction_energy": -0.21, "error": 0.04, "type": "addition"}, {"product": "CNCSCC1NO/C1=C(/O)F", "barrier": 3.06, "reaction_energy": -0.06, "error": 0.04, "type": "addition"}]}
{"reactant": "CSN1CC(C)(N)C1(C)C", "reactions_ev": [{"product": "C=NSC.CC(C)=C(C)N", "barrier": 2.72, "reaction_energy": 0.66, "error": 0.09, "type": "retro-[2+2] cycloaddition"}, {"product": "C=C(C)C(C)(N)CNSC", "barrier": 3.12, "reaction_energy": 0.0, "error": 0.03}, {"product": "C=C1CN(SC)C1(C)C.N", "barrier": 3.21, "reaction_energy": 0.89, "error": 0.03, "type": "loss of ammonia"}, {"product": "CSN1C=C(C)C1(C)C.N", "barrier": 3.5, "reaction_energy": 0.85, "error": 0.03, "type": "loss of ammonia"}, {"product": "C.CSN1CC(=N)C1(C)C", "barrier": 3.95, "reaction_energy": 0.76, "error": 0.09, "type": "loss of methane"}, {"product": "CSN(C)C(C)(C)C(C)=N", "barrier": 3.98, "reaction_energy": -0.05, "error": 0.03}]}
{"reactant": "CC(=C=CN)CS", "reactions_ev": [{"product": "CC1(/C=C\\N)CS1", "barrier": 1.02, "reaction_energy": -0.79, "error": 0.02}, {"product": "C/C(=C\\C=N)CS", "barrier": 2.2, "reaction_energy": -0.78, "error": 0.02, "type": "[1,3] hydrogen shift"}, {"product": "C=C(C)C#CN.S", "barrier": 2.55, "reaction_energy": 0.92, "error": 0.02, "type": "loss of hydrogen sulfide"}]}
{"reactant": "C/C=C(\\C)C(S)P(N)O", "reactions_ev": [{"product": "C/C=C(\\C)C(S)P([NH3+])[O-]", "barrier": 1.44, "reaction_energy": 0.52, "error": 0.03, "type": "[1,3] hydrogen shift"}, {"product": "C/C=C(\\C)C(S)P=N.O", "barrier": 2.35, "reaction_energy": 1.82, "error": 0.03, "type": "loss of water"}, {"product": "C/C=C(\\C)CS.NP=O", "barrier": 2.7, "reaction_energy": 0.25, "error": 0.03}, {"product": "C[C@@H]1[C@H](S)P(N)O[C@H]1C", "barrier": 2.77, "reaction_energy": -0.4, "error": 0.03}]}